Calculated reactions, lowest barriers found (electronic energies, gas phase; reactants and products apart)

From B/C(F)=C(\C(=C)CCl)C(N)S

| product | reaction energy (kcal/mol) | barrier (kcal/mol) | kind |
|---|---|---|---|
| N[C@H](S)C1=C(F)BC[C@H]1CCl | -29 ± 1 | 30 ± 1 |  |
| B/C(F)=C(\C(=C)CCl)C([NH3+])[S-] | 17 ± 1 | 30 ± 1 | [1,3] hydrogen shift |
| B/C(F)=C(/C=N)C(=C)CCl.S | 16 ± 1 | 44 ± 2 | loss of hydrogen sulfide |
| BC(F)=C=C(C)CCl.N=CS | 28 ± 1 | 58 ± 1 |  |

From CPC(C)S.F/C=C/Br

| product | reaction energy (kcal/mol) | barrier (kcal/mol) | kind |
|---|---|---|---|
| CP[C@H](C)S[C@@H](F)CBr | -27 ± 1 | 47 ± 1 | addition |
| CP[C@H](C)S[C@H](F)CBr | -27 ± 1 | 48 ± 1 | addition |
| C[C@H](S)P(C)[C@H](F)CBr | -30 ± 1 | 72 ± 1 | addition |